Computed reactions and their energies (gas phase, no zero-point energy; from a machine-learned potential, ±0.6 kcal/mol)

CC([CH:1]=[O:2])[C:3](=C=[NH:4])C=O>>C[C@@H]1[C@H:1]([OH:2])[C@@:3]1(C#[N:4])C=O
broken N4–H5; formed C1–C3, O2–H5
ΔE -2.9 kcal/mol

CC(C=O)C(=C=[NH:1])C=[O:2]>>CC(C=O)/C(C#[N:1])=C/[OH:2]
broken N1–H3; formed O2–H3
ΔE -13.7 kcal/mol

C[CH:1](C=[O:2])C(=C=N)C=O>>C/[C:1](=C/[OH:2])C(=C=N)C=O
broken C1–H3; formed O2–H3
ΔE +2.6 kcal/mol

CC(C(C=[O:4])=[C:3]=N)[CH:1]=[O:2]>>C[C@H]1C2=C[O:4][C@H:1]1[O:2][C:3]2=N
formed C1–O4, O2–C3
ΔE +48.2 kcal/mol